Easiest reactions found, calculated (gas phase, no zero-point energy; products apart; closed-shell steps only)

**N[C@@H](Cl)[C@H](O)OCO**
- Cl.N/C=C(/O)OCO: reaction energy 1.16 ± 0.02 eV, activation energy 1.38 ± 0.02 eV
- Cl.N=CC(O)OCO: reaction energy 0.97 ± 0.02 eV, activation energy 1.53 ± 0.03 eV
- NC(Cl)C=O.OCO: reaction energy 0.74 ± 0.02 eV, activation energy 2.32 ± 0.02 eV
- N[C@H](OCO)[C@@H](O)Cl: reaction energy 0.19 ± 0.02 eV, activation energy 2.32 ± 0.02 eV
- C=O.NC(Cl)C(O)O: reaction energy 0.73 ± 0.02 eV, activation energy 2.53 ± 0.03 eV

**C[C@@H]1[SiH2]S[C@@H](C#N)[C@H]1N=O**
- C[C@@H]1[SiH2]S[C@@H](C#N)/C1=N\O: reaction energy -0.76 ± 0.03 eV, activation energy 2.86 ± 0.03 eV
- C[C@H]([SiH]=S)[C@@H](C=C=N)N=O: reaction energy 1.26 ± 0.03 eV, activation energy 3.06 ± 0.03 eV
- C[C@H]1[C@H](N=O)[C@@H]2[C]N[Si@H]1S2: reaction energy 0.97 ± 0.03 eV, activation energy 3.20 ± 0.03 eV

**COC(O)(Br)C1=NC1**
- Br.COC(=O)C1=NC1: reaction energy -0.09 ± 0.03 eV, activation energy 0.71 ± 0.03 eV
- [CH2-][N+]#CC(O)(Br)OC: reaction energy 0.39 ± 0.02 eV, activation energy 2.00 ± 0.02 eV
- CO.O=C(Br)C1=NC1: reaction energy 0.50 ± 0.02 eV, activation energy 2.01 ± 0.02 eV
- COC(O)(Br)CC#N: reaction energy -1.94 ± 0.02 eV, activation energy 2.20 ± 0.09 eV
- C=O.O/C(Br)=C1/CN1: reaction energy 1.05 ± 0.02 eV, activation energy 2.44 ± 0.02 eV
- Br.CO/C(O)=C1C=N\1: reaction energy 1.63 ± 0.02 eV, activation energy 2.50 ± 0.09 eV
- C1=NC1.COC(=O)Br: reaction energy 0.13 ± 0.02 eV, activation energy 3.27 ± 0.03 eV

**CC(=O)[C@@]1(C)C=C[C@H]1N=S**
- Cc1cccnsoc1C: reaction energy -1.02 ± 0.09 eV, activation energy 0.67 ± 0.09 eV
- CC(=O)/C(C)=C\C=C\N=S: reaction energy -0.76 ± 0.09 eV, activation energy 0.95 ± 0.09 eV
- CC(=O)C1(C)C=CC=[N+]1[S-]: reaction energy -1.90 ± 0.09 eV, activation energy 0.98 ± 0.09 eV

**CC/C(C)=C\CC(C)=O**
- CCC1(C)CC=C(C)O1: reaction energy -0.19 ± 0.02 eV, activation energy 2.85 ± 0.02 eV
- CC[C@@]1(C)C=C[C@H](C)O1: reaction energy 0.06 ± 0.02 eV, activation energy 3.21 ± 0.02 eV
- CC[C@@]1(C)C=C[C@@H](C)O1: reaction energy 0.09 ± 0.02 eV, activation energy 3.23 ± 0.02 eV

**S=C(Cl)C1=COC1**
- O=CC1=C(Cl)SC1: reaction energy -0.77 ± 0.02 eV, activation energy 0.92 ± 0.02 eV
- C=C(C=O)C(=S)Cl: reaction energy -0.78 ± 0.02 eV, activation energy 1.17 ± 0.02 eV
- O=CC(=C=S)CCl: reaction energy -0.76 ± 0.02 eV, activation energy 1.37 ± 0.02 eV
- ClC1=C2COC2S1: reaction energy 1.38 ± 0.02 eV, activation energy 1.71 ± 0.02 eV
- S=C=C1COC1Cl: reaction energy 0.40 ± 0.02 eV, activation energy 1.77 ± 0.02 eV

**C=C=C(S)C(C)(C)Br**
- Br.C=C=C(S)C(=C)C: reaction energy 0.87 ± 0.03 eV, activation energy 1.78 ± 0.02 eV
- Br.C#CC(S)=C(C)C: reaction energy 0.83 ± 0.03 eV, activation energy 1.79 ± 0.03 eV
- C=CC(=S)C(C)(C)Br: reaction energy -0.62 ± 0.02 eV, activation energy 2.07 ± 0.03 eV
- C=C1C(C)(C)C1(S)Br: reaction energy 0.44 ± 0.02 eV, activation energy 2.37 ± 0.02 eV
- CC(C)(Br)C#CCS: reaction energy 0.14 ± 0.02 eV, activation energy 2.59 ± 0.03 eV
- C=C(C)Br.CC#CS: reaction energy 1.15 ± 0.02 eV, activation energy 2.75 ± 0.02 eV

**CP1CO[C@@](C)(N)[C@H]1S**
- CC(=N)C(S)P(C)CO: reaction energy 0.35 ± 0.03 eV, activation energy 2.21 ± 0.03 eV
- C/C(N)=C(\S)P(C)CO: reaction energy 0.36 ± 0.03 eV, activation energy 2.42 ± 0.03 eV
- C=C1OCP(C)C1S.N: reaction energy 0.83 ± 0.03 eV, activation energy 3.16 ± 0.03 eV